Calculated reactions (gas phase, electronic energies; relative to separate molecules; closed-shell steps only)

# C=C(OCC=O)P(C)F
→ C=COCC(=O)P(C)F: barrier 50.2 ± 0.6 kcal/mol  ([3,3] sigmatropic shift)
→ CP(F)C1=CC(O)CO1: barrier 53.4 ± 0.7 kcal/mol
→ CP(F)C1CC(=O)CO1: barrier 56.4 ± 0.6 kcal/mol
→ C=C=O.CC(=O)P(C)F: barrier 64.6 ± 0.6 kcal/mol  (loss of ketene)
→ CP(F)C1COC=CO1: barrier 65.9 ± 0.6 kcal/mol
→ C=C(O/C=C/O)P(C)F: barrier 75.0 ± 0.6 kcal/mol  ([1,3] hydrogen shift)
→ CC1CO/C(=P\F)CO1: barrier 88.9 ± 0.6 kcal/mol
# C[C@@H]1C[C@H]1SC(=O)C#N
→ C=C(CC)SC(=O)C#N: barrier 73.4 ± 2.1 kcal/mol
# NC1C=CCC(C=C=O)=C1
→ NC1=C/C(=C\C=O)CC=C1: barrier 68.9 ± 0.7 kcal/mol  ([1,5] hydrogen shift)
→ O=C=CC1=C[C@@H]2N[C@@H]2CC1: barrier 81.7 ± 0.7 kcal/mol
→ O=C1CC2=CC(C=CC2)N1: barrier 98.9 ± 0.7 kcal/mol
# CN1SC1=O.OC1=NSCC1
→ CN1SC1=O.O=C1CCSN1: barrier 26.3 ± 0.8 kcal/mol  (hydrogen shift, carried by another molecule)